Loss of methane, calculated (gas phase, no zero-point energy; products apart; closed-shell steps only; from a machine-learned potential)

barrier, reaction energy in kcal/mol
CCC1=NC(C)OCC1 | C.CCC1=CCOC=N1 | 78.9 ± 0.6 | 17.7 ± 0.6
CCNC(C)(CC)CC | C.C=NC(C)(CC)CC | 85.7 ± 2.1 | 15.8 ± 0.6
CCC(C)(O)C(=S)CS | C.CCC(=O)C(=S)CS | 88.2 ± 0.6 | 9.8 ± 0.6
CC[Si](C)(F)/C=C(/C)N | C.CC[Si](C)(F)C=C=N | 106.1 ± 0.6 | 24.2 ± 0.6
CN/C(C)=C(\N)CC(F)NN | C.CN=C=C(N)CC(F)NN | 108.8 ± 2.2 | 28.8 ± 0.8
CCC(C)C(C)(C)F | C.CC/C(C)=C(\C)F | 117.9 ± 0.6 | 21.1 ± 0.6